Isomers by computed energy, kcal/mol (electronic energies, gas phase; best shapes found; machine-learned potential)

isomer,energy
C[C@H]1C[C@@H](Br)[C@@H]1[C@H](C)C(N)=O,0
C=CC[C@@H](Br)C[C@H](C)C(N)=O,1 ± 1
C=C[C@H]([C@@H](C)Br)[C@H](C)C(N)=O,2 ± 1
C[C@H]1C[C@@H](Br)[C@@H]1[C@H](C)C(=N)O,12 ± 1

isomer,energy
N/C=C(\N=C1/SC1=O)[SiH2]N,0
N=CC(=[SiH2])NC(=C=O)SN,60 ± 2
NSC(=C=O)[N-]C(=[SiH2])C=[NH2+],67 ± 2

isomer,energy
CC1=C(CCl)[C@H](C)C[C@H]1NN,0
CC(C)=C(CCl)C(C)/C=N/N,10 ± 1
CC(C)=C(CCl)/C(C)=C/NN,17 ± 1
C=C(C)/C(CCl)=C(/C)CNN,23 ± 1

isomer,energy
CC1CN(C=O)CN1,0
C=NC(C)CNC=O,7 ± 1
C=NCC(C)NC=O,7 ± 1
CC1CN=COCN1,16 ± 1
C/C=N/CO/C=N\C,29 ± 1
C=CNCOCN=C,42 ± 1